Computed reactions and their energies (gas phase, electronic energies; products apart; machine-learned potential, ±0.6 kcal/mol)

**C=C(CC)C(F)C=N**
  C#N.CC/C(C)=C\F   reaction energy 6.7 kcal/mol
  C#N.CC/C(C)=C/F   reaction energy 6.5 kcal/mol
  C/C=C1\CNCC1F   reaction energy -7.9 kcal/mol
  C=C(CC)C1(F)CN1   reaction energy 11.3 kcal/mol
  CC[C@@]1(C)N=C[C@@H]1F   reaction energy 5.4 kcal/mol
  CC[C@@]1(C)N=C[C@H]1F   reaction energy 5.6 kcal/mol
  CC[C@@H]1CN=C[C@H]1F   reaction energy -14.6 kcal/mol
  C=C(CC)/C(F)=C\N   reaction energy -0.4 kcal/mol